Lowest calculated barriers found (electronic energies, gas phase; reactants and products apart)

Reactions of CC1(C)CCCC(=N)C1=N

| product | barrier (kcal/mol) | reaction energy (kcal/mol) | kind |
|---|---|---|---|
| CC1(C)CCCC2=NC21N | 47.9 ± 2.1 | 32.6 ± 0.7 |  |
| CC(C)(C#N)CCCC=N | 97.9 ± 0.7 | 5.9 ± 0.7 |  |
| CC(C)(C=N)CCCC#N | 98.0 ± 0.8 | 4.2 ± 0.7 |  |

Reactions of C[C@]1(Br)C[C@@](C)(Cl)N1

| product | barrier (kcal/mol) | reaction energy (kcal/mol) | kind |
|---|---|---|---|
| Br.CC1=NC(C)(Cl)C1 | 24.1 ± 0.6 | 17.7 ± 0.6 | loss of hydrogen bromide |
| CC1=NC(C)(Br)C1.Cl | 29.0 ± 0.6 | 16.2 ± 0.6 | loss of hydrogen chloride |
| Br.CC1=CC(C)(Cl)N1 | 32.6 ± 0.6 | 28.7 ± 0.6 | loss of hydrogen bromide |
| CC1=CC(C)(Br)N1.Cl | 35.2 ± 0.6 | 25.9 ± 0.6 | loss of hydrogen chloride |

Reactions of OC/C(O)=C(/Cl)C=S

| product | barrier (kcal/mol) | reaction energy (kcal/mol) | kind |
|---|---|---|---|
| O/C=C(O)\C(Cl)=C/S | 26.5 ± 0.6 | 6.3 ± 0.6 | [1,5] hydrogen shift |
| OCC1(O)SC=C1Cl | 26.8 ± 0.6 | 7.3 ± 0.6 | ring closure (ring of 4) |
| OC1(/C(Cl)=C\S)CO1 | 33.1 ± 0.6 | 17.8 ± 0.6 |  |
| OC1=C(Cl)C(S)OC1 | 37.3 ± 0.6 | -1.7 ± 0.6 |  |
| OC1=C(Cl)CSOC1 | 65.0 ± 0.7 | 2.9 ± 0.6 |  |
| O[C@@]1([C@@H](Cl)C=S)CO1 | 65.7 ± 0.6 | 16.7 ± 0.6 |  |
| C=C(O)/C(Cl)=C\SO | 70.5 ± 2.1 | 14.5 ± 0.6 | [1,5] shift of a group |

Reactions of CC#C[C@@H]([SiH2]S)[C@](S)(Cl)C=O

| product | barrier (kcal/mol) | reaction energy (kcal/mol) | kind |
|---|---|---|---|
| CC#C[C@H]1[SiH2]S[C@H](O)[C@@]1(S)Cl | 36.9 ± 0.8 | -7.2 ± 0.8 |  |
| CC=C=C[SiH2]S.O=CC(=S)Cl | 41.0 ± 0.8 | 19.6 ± 0.8 |  |
| CC#CC([SiH2]S)C(=S)C=O.Cl | 47.5 ± 0.8 | 9.6 ± 0.8 | loss of hydrogen chloride |
| CC(=C=C[SiH2]S)O/C=C(/S)Cl | 48.0 ± 0.8 | 15.0 ± 0.8 | [3,3] sigmatropic shift |
| C[C@@H]1S[C@@](Cl)(C=O)C=C1[SiH2]S | 49.7 ± 0.8 | -33.1 ± 0.8 |  |
| CC#CC[SiH2]S.O=CC(=S)Cl | 81.1 ± 0.8 | 19.7 ± 0.8 |  |

Reactions of C#CC1COC1.O=CCN1C=N1

| product | barrier (kcal/mol) | reaction energy (kcal/mol) | kind |
|---|---|---|---|
| OC(C=C=C1COC1)CN1C=N1 | 27.7 ± 0.8 | -16.8 ± 0.8 | addition |

Reactions of CCC/N=C(\F)C(P)=S

| product | barrier (kcal/mol) | reaction energy (kcal/mol) | kind |
|---|---|---|---|
| CCC/N=C(\F)C(=P)S | 38.0 ± 0.7 | -3.2 ± 0.6 | [1,3] hydrogen shift |
| CCC/N=C(\F)C1PS1 | 43.3 ± 2.1 | -16.8 ± 0.6 |  |
| CCC[N+]#CC(=P)[S-].F | 46.9 ± 0.7 | 25.8 ± 0.7 | loss of hydrogen fluoride |
| C=C.C=NC(F)C(P)=S | 61.9 ± 0.6 | 36.6 ± 0.6 | loss of ethylene |